Computed reactions, easiest found (gas phase, electronic energies; closed-shell steps only; machine-learned potential, ±0.5 kcal/mol)

{"reactant": "NCC1NCCN1", "reactions_kcal_mol": [{"product": "NC/C=N/CCN", "barrier": 61.4, "reaction_energy": 7.7}, {"product": "NC/C=N\\CCN", "barrier": 66.5, "reaction_energy": 12.3}, {"product": "NCC1N[CH-]C[NH2+]1", "barrier": 81.8, "reaction_energy": 69.2, "type": "hydrogen shift"}, {"product": "C=NC(CN)NC", "barrier": 108.6, "reaction_energy": 14.4}]}